Isomers, calculated energies in kcal/mol (electronic energies, gas phase; best shapes found; machine-learned potential)

C=C1N=C(Cl)CNO1  0.0
C=C(Cl)/N=C1\CNO1  14.3 ± 0.6
C=C=NC1(Cl)CNO1  32.3 ± 0.6
C#C/N=C(/Cl)CNO  34.7 ± 0.6

C/N=C1\CCCN1C  0.0
C=CN(C)/C(C)=N/C  16.6 ± 0.6
C=C([N-]C)/[N+](C)=C\C  58.1 ± 0.6

Fc1nc(Cl)oc1Cl  0.0
Fc1oc(Cl)nc1Cl  1.1 ± 2.1
O=C(Cl)N=C=C(F)Cl  26.3 ± 2.1
FC1(Cl)[C]N=C(Cl)O1  61.0 ± 2.1

CCC1N=CC=NN1  0.0
CCC1=NC=CNN1  4.9 ± 0.6
CCC1N=NC=CN1  5.5 ± 0.6
CC[C-]1N=CCN=[NH+]1  12.1 ± 0.6
CC/C=N/C=C\N=N  22.2 ± 0.6
CC/C=N\C=C/N=N  23.3 ± 0.6